Calculated reactions, lowest barriers found (gas phase, no zero-point energy; reactants and products apart; ±0.8 kcal/mol)

C=C/C=C/OC.O=C/C=C\Br

| product | barrier (kcal/mol) | reaction energy (kcal/mol) |
|---|---|---|
| CO[C@@H]1C=CC[C@H](Br)[C@@H]1C=O | 16.3 | -38.6 |
| CO[C@@H]1C=CC[C@H](C=O)[C@@H]1Br | 21.3 | -40.0 |
| CO[C@@H]1C=CC[C@@H](C=O)[C@H]1Br | 23.9 | -41.6 |
| CO/C=C/[C@@H](C)[C@@H](Br)C=C=O | 44.1 | -23.4 |
| C=C=CC(OC)OC/C=C\Br | 53.1 | 9.2 |
| C=CC(COC)OC=C=CBr | 60.4 | 14.0 |

O=C/C=C/Br.c1ccncc1

| product | barrier (kcal/mol) | reaction energy (kcal/mol) |
|---|---|---|
| O=C[C@@H]1[C@@H](Br)[C@@H]2C=C[C@H]1N=C2 | 28.2 | -5.3 |
| O=C[C@@H]1[C@H]2C=C[C@H](N=C2)[C@H]1Br | 29.6 | -5.2 |
| Br[C@@H]1C=CO[C@@H]2C=CC=N[C@H]12 | 37.0 | 4.9 |
| Br/C=C/[C@@H]1O[C@H]2C=C[C@@H]1N=C2 | 38.8 | 18.9 |
| Br[C@@H]1C=CO[C@H]2C=CC=N[C@@H]12 | 40.8 | 0.2 |
| O=C[C@@H]1[C@@H](Br)C2C=CN1C=C2 | 41.9 | 13.9 |
| Br[C@@H]1C=CO[C@H]2C=NC=C[C@@H]12 | 42.7 | 2.9 |
| O/C=C\C(Br)c1ccncc1 | 43.8 | -17.8 |
| O=C/C=C(/Br)C1C=CCN=C1 | 59.0 | 9.6 |

C#[N+][O-].CP(C)CN

| product | barrier (kcal/mol) | reaction energy (kcal/mol) |
|---|---|---|
| CP1(C)(CN)C=NO1 | 11.5 | -24.2 |
| CP(C)CN/C=N\O | 16.8 | -33.3 |
| CP(C)C(N)/C=N\O | 43.9 | -35.5 |
| CP(CN)C/C=N\O | 44.3 | -34.0 |
| C#N.CP(C)C[NH2+][O-] | 52.8 | 2.0 |

C#[N+][O-].NCC(F)F

| product | barrier (kcal/mol) | reaction energy (kcal/mol) |
|---|---|---|
| NC(/C=N\O)C(F)F | 50.1 | -32.3 |
| C#N.[O-][NH2+]CC(F)F | 52.6 | 5.6 |